Isomers by computed energy, eV (gas phase, no zero-point energy; best shapes found; ±0.02 eV)

CP1C=CCSC1CO < CPC1COC=CCS1 < C#CCSC(CO)PC < CPC1COC[C-]2C[S+]21
0.00, 0.70, 1.71, 2.98

CC(=C=O)P(N)N < CC1=C([O-])[NH2+]P1N < CC#COP(N)N
0.00, 0.51, 0.76

O=NOc1cccc2ccccc12 < O=[N+]([O-])c1cccc2ccccc12 < [O-][N+]1=C2c3ccccc3C=CC2O1
0.00, 0.08, 1.90

CC1(F)NCC(=O)N1 < CC1(F)N=C(O)CN1 < C/C(F)=N/CC(=N)O < C/C(F)=N\CC(=N)O < C=NC(C)(F)/N=C/O < C=C(F)/N=C(/O)CN
0.00, 0.51, 0.86, 0.98, 1.42, 1.61